Easiest calculated reactions found for CC(C)C=N, by partner (gas phase, no zero-point energy; reactants and products apart; from a machine-learned potential, ±3 kJ/mol)

| partner | products | barrier (kJ/mol) | reaction energy (kJ/mol) |
|---|---|---|---|
| acetic acid | CC(=O)OC(N)C(C)C | 77 | -64 |
| hydrazine | CC(C)C(N)NN | 161 | -77 |
| 1,3-butadiene | CC(C)C1CC=CCN1 | 112 | -128 |
| methylenetrimethylphosphorane | CC(C)C1CP(C)(C)(C)N1 | 54 | -96 |
| N,N-dimethylvinylamine | CC(C)=CNCCN(C)C | 204 | -55 |
| nitrone | CC(C)C1NCN(C)O1 | 50 | -105 |
| pyridine | CC(C)[C@@H]1N[C@H]2C=C[C@@H]1N=C2 | 157 | +39 |
| hydrogen cyanide | CC(C)=CNC=N | 143 | -63 |
| phosphoric acid | CC(C)=CN.O=P(O)(O)O | 15 | +3 |
| formaldehyde oxide | CC(C)C1NCOO1 | -24 | -254 |
| phosphaethene | CPNC=C(C)C | 82 | -137 |
| methanol | COC(N)C(C)C | 166 | -71 |
| ammonia | CC(C)C(N)N | 186 | -52 |
| 1-methoxybutadiene | CO[C@@H]1C=CC[C@H](C(C)C)N1 | 112 | -130 |